Addition, calculated (gas phase, electronic energies; relative to separate molecules; closed-shell steps only; from a machine-learned potential)

barrier, reaction energy in kcal/mol
C#N.COCc1ccc(Cl)cc1 | CO/C=C1/C=CC(Cl)=CC1C=N | 48 ± 1 | 16 ± 1
C#CCOC.CCO | CCO/C=C/COC | 46 ± 1 | -34 ± 1
C=NCN=C=O.ClC1=CCC1 | C=N/C=N\C(=O)[C@H]1CC[C@@H]1Cl | 38 ± 1 | -21 ± 1
Br.COCc1ccc(F)cc1 | COCC1=C[C@H](Br)[C@@H](F)C=C1 | 50 ± 1 | 13 ± 1
Br.COCc1ccc(C)cc1 | COCC1=CC=C(C)C(Br)C1 | 38 ± 1 | 9 ± 1
C#N.CCCOC | COCC(C)C=N | 95 ± 1 | -9 ± 1
C=CO.COCc1ccco1 | COCC1(CC=O)CC=CO1 | 34 ± 1 | -16 ± 1
C=P.COCC(C)=O | COCC(=O)CPC | 70 ± 1 | -28 ± 1
C1=CCC=C1.COCS(C)=O | COC(C1C=CCC1)S(C)=O | 51 ± 1 | -21 ± 1
C=CPC(=O)Cl.CP/C=C(/C)O | CP[C@H](C(C)=O)[C@H](C)PC(=O)Cl | 31 ± 1 | -34 ± 1
C=C(C)COC.c1ccoc1 | C=C(C)COCC1C=CCO1 | 67 ± 1 | -5 ± 1
C=P.COCCC(C)=O | COC/C=C(/C)OCP | 37 ± 1 | 2 ± 1
C#N.COCN | C=NCOCN | 67 ± 2 | -5 ± 1
C=CC=C.COCS(C)(=O)=O | C=CC(C)OS(=C)(=O)COC | 68 ± 1 | 35 ± 1
C=P.COCC(C)=O | C=C(COC)OCP | 38 ± 1 | -1 ± 1
C1=CCC=C1.COCN(C)C | COCN(C)CC1C=CCC1 | 47 ± 1 | -19 ± 1
CN.COCCC(C)=O | CNC(C)(O)CCOC | 34 ± 1 | -12 ± 1
C=C(O)C=S.FC1ONC1=S | C[C@](O)(C=S)SC1=NO[C@@H]1F | 25 ± 1 | -16 ± 1
COCc1ccco1.[SiH4] | COCC1([SiH3])C=CCO1 | 39 ± 1 | -6 ± 1
C=COC.COCC(N)=O | COCC(=N)OC(C)OC | 43 ± 1 | -7 ± 1
C=CCOC.CCO | COC[C@H](C)[C@H](C)O | 85 ± 1 | -31 ± 1
COCC#N.CS | COCC(=N)SC | 49 ± 1 | -13 ± 1
C#CCCOC.C=CC(=C)OC | C=C=C(C/C=C/CCOC)OC | 46 ± 1 | -17 ± 1
C=[N+](C)[O-].COCC(N)=O | COCC(=O)NCN(C)O | 28 ± 1 | -18 ± 1
COC[SiH3].c1c[nH]cn1 | COC[SiH2]N1C=CNC1 | 45 ± 1 | -6 ± 1